Hydrogen shift, calculated reaction energy and barrier (gas phase, electronic energies; closed-shell steps only; ±3 kJ/mol)

reaction energy, barrier in kJ/mol
- CC1=NN[C@H](C)[C@H]1C → C[C-]1[NH+]=N[C@@H](C)[C@@H]1C: 109, 237
- COC1=C(C(=O)PF)[SiH2]NN1 → COC1=[NH+][N-][SiH2]C1C(=O)PF: 109, 252
- NCC1=CNCO1 → NCC1[CH-][NH+]=CO1: 144, 271
- C[C@H]1N2N[C@]12Br → C[C-]1N2[NH2+]C12Br: 255, 283
- C=N[C@H]1CN[C@H](S)C1 → C=N[C@@H]1[CH-][C@@H](S)[NH2+]C1: 262, 300
- CC1CC(N=O)=CCN1 → CC1C=C(N=O)[CH-]C[NH2+]1: 218, 303
- C=C=C(N)C1NCCS1 → C=C=C(N)C1[NH2+]C[CH-]S1: 268, 316
- NC1OC=NC1=O → Nc1oc[nH+]c1[O-]: 96, 321
- O=C(F)C[C@H]1CCN[C@@H]1S → O=C(F)C[C@H]1[CH-]C[NH2+][C@@H]1S: 293, 323
- N#COCC1CCCN1 → N#COCC1C[CH-]C[NH2+]1: 307, 329
- C[C@H]1CCO[Si@@H]1N → C[C-]1CC[OH+][SiH]1N: 311, 343
- CONC1=C([SiH](C)C)OCC1 → CONC1=C([SiH](C)C)[OH+]C[CH-]1: 290, 344